[1,5] shift of a group: 12 computed examples (gas phase, no zero-point energy; closed-shell steps only)

(barrier, reaction energy; kcal/mol)
- CN=C=C=C(F)/C=C\OC → CN=C=C(C)/C(F)=C\C=O: 52 ± 1, -33 ± 1
- C=CC(O)=C1CC1 → C=C1CCC=C1O: 40 ± 2, -34 ± 1
- C/C(NN)=C(/C=S)CF → CC(=N)/C(=C\SN)CF: 59 ± 1, -11 ± 1
- C=C(O)/N=C1/CC1C → C=C1N=C(O)CC1C: 32 ± 1, -49 ± 1
- C/N=C\N1C=NC(=S)C1=O → C/N=C\SC1=NC=NC1=O: 52 ± 1, 8 ± 1
- CO/C(N=O)=C1\OP1O → COc1nop(O)c1=O: 11 ± 1, -47 ± 1
- CO/N=C(\F)C#CSSC → CON(SC)C(F)=C=C=S: 52 ± 2, 13 ± 1
- C=NC1=C=CC(C)=C1C → C=NC1=C=C(C)C(C)=C1: 63 ± 2, -1 ± 2
- CSC1=C(C)C(C)=C=C1O → CSC1=C=C(O)C(C)=C1C: 55 ± 2, -10 ± 2
- CN(C)C#CC(F)=S → CN=C=C=C(F)SC: 75 ± 2, 2 ± 1
- CP(C)NC(C(=O)O)[N+](=O)[O-] → CON([O-])C(/[NH+]=P\C)C(=O)O: 81 ± 1, 47 ± 2
- C/C(NN)=C(/C=S)CF → CC(=N)/C(=C/SN)CF: 75 ± 1, -9 ± 1